Lowest calculated barriers found (electronic energies, gas phase; products apart; closed-shell steps only)

C=C=C(C)/N=N/CO

| product | barrier (kcal/mol) | reaction energy (kcal/mol) |
|---|---|---|
| CC1=C(C)N1/N=C\O | 56.0 ± 0.6 | 13.5 ± 0.6 |
| C=C=C(C)N/N=C/O | 67.1 ± 0.6 | -3.0 ± 0.6 |
| C=C=C(C)N=N.C=O | 91.0 ± 0.6 | 22.6 ± 0.6 |

O=C(Cl)C1CC12COC2

| product | barrier (kcal/mol) | reaction energy (kcal/mol) |
|---|---|---|
| O/C(Cl)=C\CC1=COC1 | 47.8 ± 0.7 | 15.5 ± 0.6 |
| Cl.O=C=C1CC12COC2 | 48.7 ± 0.6 | 40.0 ± 0.6 |
| O/C(Cl)=C\C=C1COC1 | 66.0 ± 2.1 | 10.2 ± 0.6 |
| O=C=CCC1(Cl)COC1 | 70.8 ± 0.6 | 2.7 ± 0.6 |
| O/C(Cl)=C1\CC12COC2 | 80.7 ± 0.6 | 31.9 ± 0.6 |
| ClC1CC12COC2.[C-]#[O+] | 90.7 ± 0.6 | 15.6 ± 0.6 |

C=C(C(C)=C=N)C(C)O

| product | barrier (kcal/mol) | reaction energy (kcal/mol) |
|---|---|---|
| C/C(C#N)=C(/C)C(C)O | 40.9 ± 0.7 | -24.9 ± 0.7 |
| C=C1[C@@H](C)C(=N)O[C@H]1C | 52.2 ± 0.7 | -27.8 ± 0.6 |
| CC(=C=N)[C@@]1(C)O[C@@H]1C | 63.5 ± 0.6 | 10.3 ± 0.7 |
| C/C(=C1\CC1=N)C(C)O | 72.5 ± 0.6 | 21.4 ± 0.6 |
| C=CC(=C)C(C)=C=N.O | 76.0 ± 0.6 | 14.6 ± 0.6 |
| C.C=C(C=O)C(C)=C=N | 88.8 ± 0.6 | 8.8 ± 0.6 |
| C=CC(C)=C=N.CC=O | 90.0 ± 0.6 | 15.2 ± 0.6 |